Isomers by computed energy, kcal/mol (gas phase, no zero-point energy; best shapes found; machine-learned potential, ±0.6 kcal/mol)

NC(=O)CC=O  0.0
NC(=O)/C=C/O  5.8
N/C(O)=C\C=O  7.7
N=C(O)/C=C/O  16.7
NC1=CC(O)O1  39.9
NC(O)=C=CO  45.4

CC1=C(F)[C@H]2C[C@@]12F  0.0
CC1=C(F)C/1=C(/C)F  12.8
CC1=C(F)C(C)=C1F  14.2
C[C@]12C(F)=C1[C@]2(C)F  21.4

C#C/N=C\C(=O)C(=O)F  0.0
O=C(F)C1=CN=C=CO1  11.5
O=C(F)C12C=NC1=CO2  44.0
O=C(F)C1C=NC#CO1  57.0

CNC(C)(C)C(C)=C=O  0.0
CC1=C(O)N(C)C1(C)C  10.3
C=[NH+]C(C)(C)/C(C)=C/[O-]  39.4